Isomers, calculated energies in eV (electronic energies, gas phase; best shapes found)

Cc1nc(O)ns1 < Cc1nc(=O)[nH]s1 < Cc1[nH+]c([O-])ns1 < C=C1NC(O)=NS1 < C=C1N=C(O)NS1 < [C-]#[N+]/C(O)=N\SC
0.00, 0.21 ± 0.02, 0.51 ± 0.02, 0.89 ± 0.02, 1.10 ± 0.02, 2.18 ± 0.02

---

C/N=C/CC(C)(C)C(Cl)=C=S < C=NCCC(C)(C)C(Cl)=C=S < CC(C)(CC1CN1)C(Cl)=C=S
0.00, 0.19 ± 0.03, 0.51 ± 0.03

---

CC1(C=O)[BH2-][SH+]1 < BC(C)C(=O)S < [BH3-]C(C)(S)C#[O+]
0.00, 0.13 ± 0.02, 1.28 ± 0.02

---

C=C1CCC=C1CC < C1=C(C2CC2)CCC1 < C#C/C(=C/CC)CC < C=C=C(CC)CC=C < C=C=C(CC)C1CC1
0.00, 0.55 ± 0.01, 1.44 ± 0.01, 1.52 ± 0.01, 1.76 ± 0.01